COC(=O)CC(N)=O with 5 partners: lowest computed barriers found (gas phase, electronic energies; reactants and products apart; closed-shell steps only; ±3 kJ/mol)

- vinyl alcohol → COC(O)(CC=O)CC(N)=O (barrier 98 kJ/mol, reaction energy -29 kJ/mol)
- acetic acid → COC(=O)CC(=N)OC(C)(O)O (barrier 103 kJ/mol, reaction energy 60 kJ/mol)
- nitrone → CON(C)COC(=O)CC(N)=O (barrier 262 kJ/mol, reaction energy -59 kJ/mol)
- formonitrile oxide → COC(=O)CC1(N)OC=NO1 (barrier 91 kJ/mol, reaction energy -96 kJ/mol)
- methanol → CO.COC(=O)/C=C(\N)O (barrier 100 kJ/mol, reaction energy 48 kJ/mol)